Calculated reactions, lowest barriers found (electronic energies, gas phase; products apart; closed-shell steps only)

C[C@@H]1CC=C(Cl)[Si@]1(C)C(=O)O
- CC1CCC(Cl)=[Si]1C.O=C=O: barrier 223 ± 3 kJ/mol   ΔE = 97 ± 3 kJ/mol
- C[C@@H]1CC=C(Cl)[Si@H]1C.O=C=O: barrier 287 ± 3 kJ/mol   ΔE = -10 ± 3 kJ/mol
C=C[C@@H](C)[C@@H](C)C(C)C
- C/C=C\C.CC=C(C)C: barrier 258 ± 2 kJ/mol   ΔE = 78 ± 2 kJ/mol
- C[C@@H]1CCC(C)(C)[C@@H]1C: barrier 442 ± 2 kJ/mol   ΔE = -75 ± 2 kJ/mol
- CC(C)[C@@H]1CCC[C@H]1C: barrier 450 ± 2 kJ/mol   ΔE = -73 ± 2 kJ/mol
CC(O)(Br)CS
- Br.CC(=O)CS: barrier 112 ± 2 kJ/mol   ΔE = 56 ± 2 kJ/mol
- Br.C=C(O)CS: barrier 126 ± 2 kJ/mol   ΔE = 100 ± 2 kJ/mol
- OC(CS)CBr: barrier 268 ± 2 kJ/mol   ΔE = 28 ± 2 kJ/mol
- C=C(Br)CS.O: barrier 343 ± 2 kJ/mol   ΔE = 96 ± 2 kJ/mol
C=CN1C=C1C
- CC1=CCC=N1: barrier 97 ± 9 kJ/mol   ΔE = -321 ± 2 kJ/mol
- C=C=C/N=C/C: barrier 103 ± 2 kJ/mol   ΔE = -172 ± 2 kJ/mol
- C#C.CC1=NC1: barrier 176 ± 2 kJ/mol   ΔE = 9 ± 2 kJ/mol